Isomers by computed energy, kJ/mol (gas phase, no zero-point energy; best shapes found; ±3 kJ/mol)

| isomer | energy |
|---|---|
| COC(=O)C(O)CCF | 0 |
| COC(CCF)C(=O)O | 11 |
| COC(CCF)=C(O)O | 119 |

| isomer | energy |
|---|---|
| O=C=CSC(=O)NC=O | 0 |
| O=C=CSC(=O)/N=C/O | 48 |
| O=C=CS/C(O)=N\C=O | 74 |